COC(=O)CC(=O)Cl with 6 partners: lowest calculated barriers found (electronic energies, gas phase; relative to separate molecules; products apart, ions in contact; ±3 kJ/mol)

| partner | products | barrier (kJ/mol) | reaction energy (kJ/mol) |
|---|---|---|---|
| N,N-dimethylvinylamine | CC=[N+](C)C.CO/C([O-])=C\C(=O)Cl | 70 | 28 |
| hydroxylamine | COC(=O)CC(=O)ON.Cl | 87 | -50 |
| isoprene | COC(=O)CC1(Cl)CC(C)=CCO1 | 109 | -91 |
| performic acid | COC(=O)CC(=O)OOC=O.Cl | 122 | -27 |
| hydrogen sulfide | COC(=O)CC(=O)S.Cl | 131 | -14 |
| methanol | COC(=O)CC(O)(Cl)OC | 154 | -59 |